Loss of hydrogen, calculated barrier and reaction energy (gas phase, electronic energies; products apart; closed-shell steps only; from a machine-learned potential, ±0.02 eV)

(barrier, reaction energy; eV)
O=CC1=C(S)C1 | O=CC1=CC1=S.[H][H] | 2.90 | +1.37
CC(C)=C(N)CF | C=C(C)C(=N)CF.[H][H] | 2.87 | +1.42
COC(CO)C[SiH2]NO | CO[C@H]1CO[Si@H](NO)C1.[H][H] | 1.70 | -0.58
C/C=C(/S)CCl | C=CC(=S)CCl.[H][H] | 3.27 | +1.48
CC[SiH2]/C=C\N | CC/[SiH]=C/C=N.[H][H] | 2.54 | +2.18
[BH3-][NH+]1CC1CC(=O)O | BN1CC1CC(=O)O.[H][H] | 1.95 | +0.43
NC1=C(Br)CN1 | NC1=C(Br)C=N1.[H][H] | 3.53 | +2.52
C[BH-](C)[SH+]C[Si](C)(C)C | CB(C)SC[Si](C)(C)C.[H][H] | 0.93 | -0.36
O[C@H]1C[C@@H]1Br | O=C1CC1Br.[H][H] | 4.30 | +1.69
C[BH-](C)[SH+]C[Si](C)(C)C | CB(C)[SH+][CH-][Si](C)(C)C.[H][H] | 2.95 | +2.39